Computed activation energies (gas phase, no zero-point energy; relative to separate molecules; closed-shell steps only)

C/[CH:1]=C(/C/[N:3]=[C:4](/F)Br)[CH3:2] → C[C@@H:1]1C(=[CH2:2])C[N:3]1[C@H:4](F)Br (rearrangement): broken C2–H5; formed C1–N3, C4–H5; barrier 254 ± 9 kJ/mol

C/C(C/N=[C:2](/F)[Br:3])=[CH:1]\C → CC1=[C:1](C)[C:2](F)=NC1.[BrH:3] (loss of hydrogen bromide): broken C1–H4, C2–Br3; formed C1–C2, Br3–H4; barrier 273 ± 3 kJ/mol

C[C@]1([SH:1])[C@@H](C=S)C[C@@H](Cl)[C:2]1=[O:3] → C[C@]12[C@@H](C=S)C[C@@H](Cl)[C@@:2]1([OH:3])[S:1]2 (rearrangement): broken S1–H4; formed S1–C2, O3–H4; barrier 169 ± 3 kJ/mol

C[C@@:1]1([SH:2])C(=O)[C@H](Cl)C[C@@H:3]1C=[S:4] → C[C:1](C(=O)C(Cl)C/[CH:3]=C/[SH:4])=[S:2] (rearrangement): broken C1–C3, S2–H5; formed S4–H5; barrier 170 ± 3 kJ/mol

O=[C:3]1[C@H](Cl)C[C@H](C=S)[C@@:2]1(S)[CH3:1] → O=[CH:3][C@H](Cl)C[C@H](C=S)[C:2](S)=[CH2:1] (rearrangement): broken C1–H4, C2–C3; formed C3–H4; barrier 358 ± 3 kJ/mol

OCC[C:4]1=C[NH:3][O:2]C1=[CH2:1] → OCC[C:4]1(C=[NH:3])C(=[O:2])[CH2:1]1 ([3,3] sigmatropic shift): broken O2–N3; formed C1–C4; barrier 130 ± 9 kJ/mol

C=C1ON[CH:1]=C1[CH2:2][CH2:3][OH:4] → C=C1ON[CH2:1]C1=[CH2:2].[CH2:3]=[O:4] (loss of formaldehyde): broken C2–C3, O4–H5; formed C1–H5; barrier 216 ± 3 kJ/mol

NC(=C=O)[C@:1]12[O:2][C@H:3]1[S:4]2 → NC(=C=O)[C:1]([CH:3]=[O:2])=[S:4] (rearrangement): broken C1–O2, C3–S4; barrier 4 ± 2 kJ/mol

NC(=C=O)[C@:1]12[O:2][C@H:3]1[S:4]2 → NC(=C=O)[C:1](=[O:2])[CH:3]=[S:4] (rearrangement): broken C1–S4, O2–C3; barrier 7 ± 2 kJ/mol

N/[CH:1]=[CH:2]/C=N\O.OC(Br)C(=[CH2:3])[SH:4] → N[CH2:1][C@H:2](/C=N\O)[CH2:3]C([C@H](O)Br)=[S:4] (addition): broken S4–H5; formed C1–H5, C2–C3; barrier 116 ± 4 kJ/mol

O/N=C\[CH:2]=C\[NH2:1].OC(Br)[C:4](S)=[CH2:3] → O/N=C\[C@@H:2](C=[NH:1])[CH2:3][C@H:4](S)[C@H](O)Br (addition): broken N1–H5; formed C2–C3, H5–C4; barrier 157 ± 4 kJ/mol

N/C=C/C=N\[OH:1].OC(Br)[C:3](S)=[CH2:2] → N/C=C/C=N\[O:1][CH2:2][C@H:3](S)[C@H](O)Br (addition): broken O1–H4; formed O1–C2, H4–C3; barrier 200 ± 4 kJ/mol

C[C@@H](N(C)C)[C@@H:1]1N[CH2:2]1 → CC(N(C)C)/[CH:1]=[NH+]/[CH2-:2] (ring opening): broken C1–C2; barrier 206 ± 3 kJ/mol